Calculated reactions, lowest barriers found (gas phase, no zero-point energy; products apart)

Reactions of CC[C@@H]1[C@H](C)C1(O)O
* CC[C@H]1C(=O)[C@H]1C.O, ΔE = 84 ± 1 kJ/mol; activation energy 216 ± 1 kJ/mol
* CCC(CC)C(=O)O, ΔE = -154 ± 1 kJ/mol; activation energy 242 ± 2 kJ/mol

* * *

Reactions of CC/C(=N/S)C(C)O
* C/C=C(\CC)N=S.O, ΔE = 102 ± 9 kJ/mol; activation energy 178 ± 2 kJ/mol